Computed activation energies (gas phase, no zero-point energy; closed-shell steps only; machine-learned potential, ±0.5 kcal/mol)

C[CH:1]([OH:2])[N:3]1CCC1>>C1C[NH:3]C1.C[CH:1]=[O:2]
broken C1–N3, O2–H4; formed N3–H4
barrier 40.4 kcal/mol

C1CN([CH:2]([CH3:1])[OH:3])C1>>C1CN([CH:2]=[CH2:1])C1.[OH2:3]
broken C1–H4, C2–O3; formed O3–H4
barrier 51.7 kcal/mol

* * *

BC(/C(C)=N\C#[C:2]C)=[CH2:1]>>BC1=C(C)N=C=[C:2](C)[CH2:1]1
formed C1–C2
barrier 21.2 kcal/mol

* * *

CC(C(=O)C=O)=[C:2]=C(C)[CH2:1]C>>C/C(C(=O)C=O)=[CH:2]/C(C)=[CH:1]/C
broken C1–H3; formed C2–H3
barrier 64.8 kcal/mol

CCC([CH3:1])=[C:2]=C(C)C(=O)C=O>>CCC(=[CH2:1])/[CH:2]=C(/C)C(=O)C=O
broken C1–H3; formed C2–H3
barrier 68.9 kcal/mol